Isomers, calculated energies in kJ/mol (electronic energies, gas phase; best shapes found)

| isomer | energy |
|---|---|
| CC(N)C(=O)CO | 0 |
| C/C(N)=C(\O)CO | 43 ± 2 |
| CC(N)/C(O)=C\O | 45 ± 2 |
| C[C@@H](N)[C@@]1(O)CO1 | 68 ± 2 |

---

| isomer | energy |
|---|---|
| C=CC(C/C(=C/C)CC#N)C(C)=O | 0 |
| C=C[C@@H](CC#N)C[C@H](C=C)C(C)=O | 3 ± 4 |
| C=C[C@H]1C[C@H](CC#N)CCOC1=C | 22 ± 4 |
| C=CC1=C(C)OC(=N)CC(C=C)C1 | 31 ± 4 |

---

| isomer | energy |
|---|---|
| CC(Br)CC(N)=O | 0 |
| NC(=O)CCCBr | 4 ± 2 |
| N=C(O)CCCBr | 53 ± 2 |
| N[C@@]1(O)CC[C@H]1Br | 119 ± 2 |

---

| isomer | energy |
|---|---|
| CC(CBr)C(=O)O | 0 |
| CCC(Br)C(=O)O | 8 ± 2 |
| OC1(O)CCC1Br | 109 ± 2 |
| CCC(Br)=C(O)O | 113 ± 2 |

---

| isomer | energy |
|---|---|
| CC1=C(C(C)S)C=CC1 | 0 |
| C=C(C)[C@@H]1C=CS[C@@H]1C | 17 ± 3 |
| C=C[C@@]1(C(=C)C)S[C@H]1C | 78 ± 3 |
| CC1SC(C)(C)C12C=C2 | 195 ± 3 |
| C=C(C)C1(C(C)S)C=C1 | 230 ± 3 |

---

| isomer | energy |
|---|---|
| C=CC1=C(C)O[C@H](C)[C@@H](O)C1 | 0 |
| C=C[C@@H](O)C[C@@H](C=C)C(C)=O | 46 ± 2 |
| C=C[C@@H](O)C[C@H]1CCOC1=C | 60 ± 2 |
| C=C[C@@H](O)CC1=CCO[C@H]1C | 69 ± 2 |
| C=C/C(CC(O)C=C)=C(/C)O | 81 ± 2 |